Calculated barriers (gas phase, no zero-point energy; relative to separate molecules; closed-shell steps only; from a machine-learned potential)

# NC(F)OC=O.O=C(F)N1ON1Cl
1. O=CO[C@H](F)N[C@@](O)(F)N1ON1Cl; barrier 31.5 ± 0.9 kcal/mol
2. F.O=COC(F)NC(=O)N1ON1Cl; barrier 32.8 ± 0.9 kcal/mol

---

# C=CC(C)N1COC1=S
1. C=CC(C)N=C.O=C=S; barrier 33.6 ± 0.6 kcal/mol
2. C=CC(C)N=C=S.C=O; barrier 44.4 ± 0.6 kcal/mol

---

# BCN1O[C@H](C)[C@H]1F
1. C/C=[O+]\[BH2-]C/N=C\F; barrier 37.0 ± 2.1 kcal/mol
2. BC/N=C/F.CC=O; barrier 37.6 ± 2.1 kcal/mol
3. B/C=N/[C@H](F)[C@@H](C)O; barrier 48.2 ± 0.6 kcal/mol

---

# [CH2+]/C=C\[C@H]1C[C@@H]1C
1. CC1CC=C[CH+]C1; barrier 34.1 ± 0.3 kcal/mol
2. C=C[CH+]/C=C\CC; barrier 37.8 ± 0.3 kcal/mol
3. C=C.C=C[CH+]C=C; barrier 40.6 ± 0.3 kcal/mol

---

# C/C=C1/SCC1=O
1. C=CC1=C(O)CS1; barrier 41.7 ± 0.5 kcal/mol
2. CC=C=[S+]/C=C/[O-]; barrier 77.0 ± 0.5 kcal/mol
3. C/C=C1/SC=C1O; barrier 83.5 ± 0.5 kcal/mol

---

# C=CC1CN=N1
1. C=CC=C.N#N; barrier 23.4 ± 2.0 kcal/mol
2. C=C/C=N/N=C; barrier 29.9 ± 0.4 kcal/mol
3. C=C/C=N\N=C; barrier 34.8 ± 0.4 kcal/mol
4. C[C@H]1[C@H]2C=NN12; barrier 62.3 ± 0.5 kcal/mol

---

# CCC[C@H]1CC(=N)[C@H](N)O1
1. CCCC(O)CC(=N)C=N; barrier 61.7 ± 0.7 kcal/mol
2. CCCC(CC#N)OCN; barrier 96.4 ± 0.7 kcal/mol
3. CCC[C@@H](C)O[C@@H](N)C#N; barrier 100.2 ± 0.8 kcal/mol

---

# C#CC(=S)CC.C=C(O)SC=O
1. CCC(=S)/C=C/CC(=O)SC=O; barrier 19.0 ± 0.8 kcal/mol
2. C=C(CC(=O)SC=O)C(=S)CC; barrier 25.4 ± 0.8 kcal/mol